Calculated reactions (electronic energies, gas phase; closed-shell steps only; machine-learned potential, ±3 kJ/mol)

CC#CSC#CC1(O)CC1

| product | barrier (kJ/mol) |
|---|---|
| C=C=C=[S+]/[C-]=C/C1(O)CC1 | 195 |
| C/C1=[C-]/[S+]=C=C=C(O)CC1 | 218 |
| CC#CSC#CC(=O)CC | 308 |

* * *

C/C=C\PN[C@@H](F)C1=C[C@@H]1S

| product | barrier (kJ/mol) |
|---|---|
| C=C(C=S)C(F)NP/C=C\C | 169 |

* * *

C=CCC1=CS1

| product | barrier (kJ/mol) |
|---|---|
| S=C[C@]12C[C@H]1C2 | 114 |
| C=CCC=C=S | 137 |
| C=CC=C=CS | 159 |

* * *

FPC1=C(Cl)CCCC1

| product | barrier (kJ/mol) |
|---|---|
| Cl.FPC1=C=CCCC1 | 331 |
| F.P=C1CCCC=C1Cl | 332 |
| C=CCC(PF)C(=C)Cl | 378 |
| C=CCC(Cl)C(=C)PF | 389 |